Calculated reaction energies (gas phase, no zero-point energy; reactants and products apart; from a machine-learned potential, ±0.6 kcal/mol)

CCCC1(C(=[O:1])[SH:2])CN1>>CCCC1(C([OH:1])=[S:2])CN1
broken S2–H3; formed O1–H3
ΔE = 2.6 kcal/mol

CCC[C:1]1(C(=O)S)N[CH2:2]1>>CCC/[C:1]([NH+]=[CH2:2])=C(/[O-])S
broken C1–C2
ΔE = 6.1 kcal/mol

CCC[C:1]1(C(=O)[SH:2])N[CH2:3]1>>CCC/[C:1](=[NH+]\[CH3:3])C(=O)[S-:2]
broken C1–C3, S2–H4; formed C3–H4
ΔE = -3.6 kcal/mol

CC[CH2:1][C:2]1(C(=O)S)C[NH:3]1>>CC/[CH:1]=[C:2](/C[NH2:3])C(=O)S
broken C1–H4, C2–N3; formed N3–H4
ΔE = -5.3 kcal/mol

* * *

N=[CH:2][S:3]C(=O)O.O[C@@]12C[C@@H]1[NH:1]C2>>N=[CH:2][N:1]1C[C@]2(O)C[C@@H]21.O=C(O)[SH:3]
broken N1–H4, C2–S3; formed N1–C2, H4–S3
ΔE = -4.4 kcal/mol

C1N[C@H]2C[C@@]12[OH:1].N=CS[C:2](=O)[OH:3]>>N=CS[C:2](=O)[O:1][C@]12CN[C@H]1C2.[OH2:3]
broken O1–H4, C2–O3; formed O1–C2, H4–O3
ΔE = 1.8 kcal/mol

* * *

NC1=C(CO)[CH2:1][CH2:2]1>>NC(C(CO)=[CH2:1])=[CH2:2]
broken C1–C2
ΔE = -7.0 kcal/mol

C1CC([CH2:2][OH:3])=C1[NH2:1]>>C1CC(=[CH2:2])C1=[NH:1].[OH2:3]
broken N1–H4, C2–O3; formed O3–H4
ΔE = 8.0 kcal/mol

C1C[C:2](C[OH:3])=C1[NH2:1]>>C1C[CH:2](C[OH:3])C1=[NH:1]
broken N1–H4, O3–H5; formed C2–H5, O3–H4
ΔE = -6.1 kcal/mol

OCC1=[C:2]([NH2:1])[CH2:3]C1>>OCC(C[CH3:3])=[C:2]=[NH:1]
broken N1–H4, C2–C3; formed C3–H4
ΔE = 0.5 kcal/mol